Isomers by computed energy, kcal/mol (gas phase, no zero-point energy; best shapes found; ±0.7 kcal/mol)

isomer,energy
C=C=C(Br)C(C#N)CC,0.0
CC1=C(Br)C1CCC#N,12.6
C#C/C(Br)=C\CCC=N,19.6
C=C=C(Br)C1CCC1=N,19.6

isomer,energy
C=C(C)[C@]1(C)NCN[C@H]1C,0.0
C=N[C@@H](C)[C@@](C)(N)C(=C)C,8.2
C=C(C)C(C)NC/N=C/C,8.4
C=N[C@@](C)(C(=C)C)[C@H](C)N,11.5